Ring closure (ring of 4), calculated (gas phase, no zero-point energy; ±3 kJ/mol)

reaction energy in kJ/mol
N/C=N/C1=CCCN[SiH2]1 → N[C@@H]1N=C2[SiH2]NCC[C@H]21: 77
C=C=C(C)/C(C)=N/CF → C=C1C(C)=C(C)N1CF: 1
C=C(C)/C=C(\C)C(C)N → CC1=C[C@@](C)([C@H](C)N)C1: 32
C/C=N/C(=C\C)SCC → CCSC1=N[C@@H](C)[C@H]1C: 4
C=CN=C=C(F)C(C)=S → CC(=S)/C(F)=C1\CC=N1: -20
C=CC(=C)/C(=C/C)OC → C/C=C(\OC)C1=CCC1: 26